Loss of nitrogen, calculated barrier and reaction energy (gas phase, no zero-point energy; products apart; ±3 kJ/mol)

barrier, reaction energy in kJ/mol
C/C(=C\CF)C(=S)N=N → C/C([C]S)=C\CF.N#N: 79, -25
C/C(=C\CF)C(=S)N=N → CC(=C=S)CCF.N#N: 99, -206
N#[N+]/N=C(/Cc1cccs1)O[B-](F)(F)F → F[B-](F)(F)OC1=NC2(C=CC=[S+]2)C1.N#N: 116, 26
C=C(N=N)N(C)/C=C(\C)SC → C=[C-][NH+](C)/C=C(\C)SC.N#N: 164, 32